Lowest calculated barriers found (gas phase, electronic energies; relative to separate molecules; products apart, ions in contact; closed-shell steps only; from a machine-learned potential)

From C=C=C=C(C)N=C(C)C
1. CC1=NC(C)(C)CC#C1; ΔE 13 ± 1 kcal/mol, barrier 34 ± 1 kcal/mol
2. C=C=C1C(C)N1C(=C)C; ΔE 21 ± 1 kcal/mol, barrier 60 ± 2 kcal/mol
3. C=C=C1CC(C)N=C1C; ΔE -27 ± 1 kcal/mol, barrier 69 ± 2 kcal/mol

* * *

From C=C(C)C(O)/N=C(/N)OC
1. C=C(C)C(O)NC(=N)OC; ΔE -8 ± 1 kcal/mol, barrier 45 ± 1 kcal/mol
2. C=C(C)C(O)N=C=N.CO; ΔE 22 ± 1 kcal/mol, barrier 59 ± 1 kcal/mol
3. C.C=C(C)/C(O)=N\C(N)=O; ΔE -23 ± 1 kcal/mol, barrier 63 ± 1 kcal/mol
4. CO/C(N)=N\[C@@]1(O)C[C@@H]1C; ΔE 10 ± 1 kcal/mol, barrier 73 ± 1 kcal/mol

* * *

From C[C@@]12O[C@@H](O[C@@H]1N)C2=C=N
1. CC(=O)C(N)OC=C=C=N; ΔE -6 ± 1 kcal/mol, barrier 26 ± 1 kcal/mol
2. CC(=C=C=N)C(N)OC=O; ΔE -18 ± 1 kcal/mol, barrier 29 ± 1 kcal/mol
3. C[C@]12OC=C1C(=N)O[C@@H]2N; ΔE -14 ± 1 kcal/mol, barrier 46 ± 1 kcal/mol
4. C[C@]1([C@@H](N)O)OC=C1C#N; ΔE -27 ± 1 kcal/mol, barrier 49 ± 1 kcal/mol
5. CC1=C(C=N)C(OC=N)O1; ΔE -14 ± 1 kcal/mol, barrier 54 ± 1 kcal/mol
6. C[C@@]12O[C@@H](O[C@@H]1N)[C@]21C=N1; ΔE 12 ± 1 kcal/mol, barrier 66 ± 1 kcal/mol

* * *

From C=C(CSN)C(C)O
1. C=C(C=S)C(C)O.N; ΔE 6 ± 1 kcal/mol, barrier 59 ± 1 kcal/mol
2. C[C@@H](O)[C@H]1CNSC1; ΔE -9 ± 1 kcal/mol, barrier 70 ± 1 kcal/mol
3. C[C@@H]1O[C@@]1(C)CSN; ΔE 7 ± 1 kcal/mol, barrier 71 ± 1 kcal/mol
4. C[C@@H]1O[C@]1(C)CSN; ΔE 8 ± 1 kcal/mol, barrier 72 ± 1 kcal/mol
5. C=CC(=C)CSN.O; ΔE 13 ± 1 kcal/mol, barrier 74 ± 1 kcal/mol
6. C[C@@H](O)[C@@H]1CNSC1; ΔE -10 ± 1 kcal/mol, barrier 91 ± 1 kcal/mol
7. C.C=C(C=O)CSN; ΔE 11 ± 1 kcal/mol, barrier 95 ± 1 kcal/mol

* * *

From CC(N)/N=C\O.S=C=C1NC1S
1. CC(N)/N=C\O.S=CNC#CS; ΔE -20 ± 1 kcal/mol, barrier 27 ± 1 kcal/mol

* * *

From CC(=S)SN=O.SCO/C=N/S
1. CC(=S)/[S+]=N/O.[S-]/N=C/OCS; ΔE 25 ± 2 kcal/mol, barrier 27 ± 2 kcal/mol
2. CC(=S)S/N=C/OCS.O=NS; ΔE -4 ± 1 kcal/mol, barrier 39 ± 1 kcal/mol

* * *

From CC(=O)CC1=CC(=O)OC1([O-])F
1. C/C([O-])=C/C1=CC(=O)OC1=O.F; ΔE -14 ± 1 kcal/mol, barrier 13 ± 1 kcal/mol
2. CC(=O)CC1(F)C=C([O-])OC1=O; ΔE 2 ± 1 kcal/mol, barrier 14 ± 1 kcal/mol
3. CC(=O)CC1=C([O-])OC(=O)C1F; ΔE 2 ± 1 kcal/mol, barrier 20 ± 1 kcal/mol
4. CC(=O)C/C(=C/C(=O)F)C(=O)[O-]; ΔE 0 ± 1 kcal/mol, barrier 20 ± 1 kcal/mol

* * *

From C=CC(C=O)(CC)CC
1. C=C.C=C/C(=C\O)CC; ΔE 30 ± 1 kcal/mol, barrier 59 ± 1 kcal/mol
2. C#C.CCC(=CO)CC; ΔE 46 ± 1 kcal/mol, barrier 71 ± 1 kcal/mol
3. CCC1(CC)[C]OCC1; ΔE 37 ± 1 kcal/mol, barrier 73 ± 2 kcal/mol
4. C=CC(CC)CC.[C-]#[O+]; ΔE 1 ± 1 kcal/mol, barrier 77 ± 1 kcal/mol
5. C=C=C(CC)CC.C=O; ΔE 39 ± 1 kcal/mol, barrier 88 ± 1 kcal/mol

* * *

From C#CC(=O)C#CC1(N)CN1N
1. C#CC(O)=C=C1NC12CN2N; ΔE 37 ± 1 kcal/mol, barrier 68 ± 1 kcal/mol
2. C#CC(=O)C#C.N=C1CN1N; ΔE 31 ± 1 kcal/mol, barrier 77 ± 1 kcal/mol

* * *

From CO[C@@]1([C@@](O)(Cl)CN)O[C@H]1C
1. CO[C@@]1(C(=O)CN)O[C@H]1C.Cl; ΔE 11 ± 1 kcal/mol, barrier 37 ± 1 kcal/mol
2. CO[C@H](C)C(=O)[C@@](O)(Cl)CN; ΔE -15 ± 1 kcal/mol, barrier 55 ± 1 kcal/mol
3. C=C[C@](O)(OC)[C@@](O)(Cl)CN; ΔE -8 ± 1 kcal/mol, barrier 60 ± 1 kcal/mol
4. CO[C@@H](C)C(=O)[C@@](O)(Cl)CN; ΔE -17 ± 1 kcal/mol, barrier 73 ± 1 kcal/mol

* * *

From C=C/C(=C\C=O)OCC
1. CCOC1=CCOC=C1; ΔE 3 ± 1 kcal/mol, barrier 22 ± 1 kcal/mol
2. C=C.C=CC(=O)CC=O; ΔE 15 ± 1 kcal/mol, barrier 56 ± 1 kcal/mol
3. CCO[C@@]12C=CO[C@@H]1C2; ΔE 18 ± 1 kcal/mol, barrier 59 ± 2 kcal/mol
4. CC=C=CC=O.CC=O; ΔE 23 ± 1 kcal/mol, barrier 64 ± 1 kcal/mol
5. C=CC(=C=CO)OCC; ΔE 26 ± 1 kcal/mol, barrier 65 ± 1 kcal/mol
6. CCOC1(/C=C\O)C=C1; ΔE 48 ± 1 kcal/mol, barrier 67 ± 1 kcal/mol

* * *

From C=NC1(C)CNCO1
1. C/N=C(/C)CNC=O; ΔE -12 ± 1 kcal/mol, barrier 49 ± 1 kcal/mol
2. C=NCC(C)(O)N=C; ΔE 7 ± 1 kcal/mol, barrier 55 ± 1 kcal/mol
3. C=NCNCC(C)=O; ΔE 6 ± 1 kcal/mol, barrier 60 ± 1 kcal/mol
4. C/N=C(\C)CNC=O; ΔE -17 ± 1 kcal/mol, barrier 60 ± 1 kcal/mol
5. C=NCO/C(C)=N/C; ΔE 8 ± 1 kcal/mol, barrier 91 ± 1 kcal/mol
6. C=NC.C=NC(C)=O; ΔE 19 ± 1 kcal/mol, barrier 107 ± 1 kcal/mol